Hydrogen transfer between molecules: 6 computed examples (gas phase, no zero-point energy; relative to separate molecules; products in contact)

reaction energy, barrier in kJ/mol
O=C(O)Cc1ccccc1.[CH2-][S+](C)C>>C[S+](C)C.O=C([O-])Cc1ccccc1  -104 ± 4  -30 ± 4
C=N[C]C1=CC1.O=NCC#CP>>C[N+]#CC1=CC1.[O-]/N=C/C#CP  -54 ± 4  71 ± 4
C=CCCC(=O)SC.O=[O+][O-]>>C=CCCC(=O)[S+]=C.[O-]OO  57 ± 9  96 ± 9
CC#CCC(=O)SC.O=[O+][O-]>>C=[S+]C(=O)CC#CC.[O-]OO  54 ± 9  106 ± 9
C=CN(C)C.CSC(=O)CS>>CC=[N+](C)C.CS/C([O-])=C/S  82 ± 3  148 ± 3
C=CN(C)C.CSC(=O)CS(C)=O>>CC=[N+](C)C.CS/C([O-])=C/S(C)=O  30 ± 4  151 ± 4